Easiest reactions found, calculated (electronic energies, gas phase; relative to separate molecules; ±4 kJ/mol)

From CC1=C(C=S)C1.OC1=NSCC1

| product | barrier (kJ/mol) | reaction energy (kJ/mol) |
|---|---|---|
| CC1(N2SCCC2=O)C/C1=C/S | 9 | -155 |
| CC1(OC2=NSCC2)C/C1=C/S | 97 | -94 |
| C[C@@H]1C[C@@]1(C=S)N1SCC=C1O | 119 | -96 |
| C=C1C[C@@]1(C=S)N1SCC[C@@H]1O | 182 | -36 |
| C[C@@]1([C@@]2(O)CCSN2)CC1=C=S | 183 | -88 |